Calculated reactions, lowest barriers found (gas phase, electronic energies; products apart)

Reactions of COCC1(C)OC/C1=C\N

| product | barrier (eV) | reaction energy (eV) |
|---|---|---|
| C=C=CN.COCC(C)=O | 2.02 ± 0.09 | 0.74 ± 0.03 |
| COCC(C)OCC#CN | 3.61 ± 0.09 | 0.80 ± 0.03 |

---

Reactions of C=CCN(C)O[SiH](C)CC

| product | barrier (eV) | reaction energy (eV) |
|---|---|---|
| C=CCN(C)[Si](C)(O)CC | 2.21 ± 0.03 | -2.71 ± 0.03 |
| C=CCN=C.CC[SiH](C)O | 2.47 ± 0.03 | -0.83 ± 0.03 |
| C=C/C=N\C.CC[SiH](C)O | 2.61 ± 0.03 | -1.00 ± 0.03 |
| C[C@@H]1CCCN(C)O[Si@@H]1C | 3.92 ± 0.03 | -0.79 ± 0.03 |